[R]C=CCCl with borohydride: calculated barriers against R (gas phase, electronic energies; relative to the pair in contact; products in contact; closed-shell steps only; lowest routes found)

R = trimethylsilyl: C[Si](C)(C)/C=C/CCl.[BH4-] → C[Si](C)(C)[C@@H]1[BH2-][C@H]1CCl.[H][H]

R,barrier / kcal/mol,reaction energy / kcal/mol
hydroxymethyl,66 ± 1,-2 ± 1
2-oxopropyl,67 ± 1,-3 ± 1
H,67 ± 1,-1 ± 1
isopropyl,67 ± 2,-2 ± 1
methyl,68 ± 2,0 ± 1
trimethylsilyl,57 ± 1,-7 ± 1